Easiest reactions found, calculated (gas phase, electronic energies; relative to separate molecules; closed-shell steps only)

From C=CC(S)(CCC)NC
→ C=CC([S-])(CCC)[NH2+]C: activation energy 27.9 ± 0.6 kcal/mol, reaction energy +15.8 ± 0.6 kcal/mol
From C=C=CC(=N)Cl.C[C@@H]1NC[C@H]1F
→ C[C@@H]1NC/C(=C/C(=N)Cl)C[C@H]1F: activation energy 66.0 ± 2.2 kcal/mol, reaction energy -62.6 ± 0.8 kcal/mol
From CC(O)C=C=S.CSCC(O)S
→ CSC[C@@H](O)SC(=S)C[C@H](C)O: activation energy 33.3 ± 0.9 kcal/mol, reaction energy -34.2 ± 0.8 kcal/mol